Lowest calculated barriers found (gas phase, electronic energies; reactants and products apart; closed-shell steps only)

reaction, barrier, reaction energy (eV)
C#[N+][O-].N#CC=C=O>>O=C=Cc1ncno1  0.50 ± 0.02  -2.44 ± 0.02
C#[N+][O-].N#CC=C=O>>N#C/C=C1\OC=NO1  0.65 ± 0.02  -1.75 ± 0.02
C#[N+][O-].N#CC=C=O>>N#CC1C=NOC1=O  0.83 ± 0.02  -2.35 ± 0.02
C#[N+][O-].N#CC=C=O>>N=C=CC(=O)C#[N+][O-]  1.61 ± 0.03  -0.33 ± 0.02
C#N.C=CC=C=O>>O=C1C=CCC=N1  1.04 ± 0.02  -1.53 ± 0.02
C#N.C=CC=C=O>>O=C1C=CCN=C1  1.32 ± 0.02  -1.32 ± 0.02
C#N.C=CC=C=O>>N#CC/C=C\C=O  1.62 ± 0.03  -1.11 ± 0.02
C#N.C=CC=C=O>>C/C=C\C(=O)C#N  1.62 ± 0.02  -1.06 ± 0.02
C#N.C=CC=C=O>>N=CCC=C=C=O  1.70 ± 0.02  +0.31 ± 0.02
C#N.C=CC=C=O>>[C-]#[N+]C(=O)CC=C  1.95 ± 0.02  -0.32 ± 0.02
C#N.C=CC=C=O>>C=CC#COC=N  1.96 ± 0.02  +1.00 ± 0.02
C#C/C=C/N(C)C.Nc1ccccc1>>C=C=CC(Nc1ccccc1)N(C)C  2.06 ± 0.05  -0.54 ± 0.04
C#C/C=C/N(C)C.Nc1ccccc1>>C=C=CC(c1ccc(N)cc1)N(C)C  2.59 ± 0.04  -0.75 ± 0.04
CC/C=C\N(C)C.CS>>CCC(CS)CN(C)C  3.71 ± 0.03  -1.01 ± 0.03
CC/C=C\N(C)C.CS>>CC/C=C\NC.CCS  4.24 ± 0.09  -0.38 ± 0.03
C/C(=C\N)COCCP>>C=C(C)CN.O=CCP  2.05 ± 0.03  +0.33 ± 0.03
C/C(=C\N)COCCP>>C[C@H]1COCCP[C@@H]1N  2.26 ± 0.03  -0.61 ± 0.03
C/C(=C\N)COCCP>>CC(C=N)COCCP  3.09 ± 0.03  +0.01 ± 0.03
C/C(=C\N)COCCP>>C=P.COC/C(C)=C/N  3.59 ± 0.03  +1.16 ± 0.03
CS(=O)(=O)C=C=O.O=[O+][O-]>>CS(=O)(=O)C1OOOC1=O  0.63 ± 0.05  -2.58 ± 0.06
CS(=O)(=O)C=C=O.O=[O+][O-]>>O=C=CS(=O)(=O)COOO  1.41 ± 0.10  -1.66 ± 0.05
C=C=O.O=[N+]([O-])O>>CC(=O)O[N+](=O)[O-]  0.48 ± 0.02  -1.25 ± 0.02
C=C=O.O=[N+]([O-])O>>O=C1CON(O)O1  1.58 ± 0.02  -0.91 ± 0.02
CN(C)/C=C/OC(F)(F)F.O=CO>>CN(C)CC(OC=O)OC(F)(F)F  1.86 ± 0.04  -0.68 ± 0.04
C#N.CC(=O)C/C=C/N(C)C>>C/C(=C/C=C/N(C)C)OC=N  1.60 ± 0.03  -0.13 ± 0.03
C#N.CC(=O)C/C=C/N(C)C>>CC(=O)/C=C\C(C=N)N(C)C  1.67 ± 0.03  -0.12 ± 0.03
C#N.CC(=O)C/C=C/N(C)C>>C=C(C/C=C/N(C)C)OC=N  1.80 ± 0.03  +0.19 ± 0.03
C#N.CC(=O)C/C=C/N(C)C>>CC(=O)CC1C=NCN(C)C1  4.10 ± 0.04  -1.04 ± 0.03
CN(C)/C=C/Cl.O=P(O)(O)O>>CN(C)C(CCl)OP(=O)(O)O  0.12 ± 0.03  -0.73 ± 0.03
CN(C)/C=C/Cl.O=P(O)(O)O>>CN(C)CC(Cl)OP(=O)(O)O  1.81 ± 0.03  -0.66 ± 0.03
CC1=NC(C)CC(=O)C1>>C=C/N=C(/C)CC(=C)O  2.57 ± 0.03  +1.40 ± 0.03
CC1=NC(C)CC(=O)C1>>CC1=NC(C)CC(O)=C1  2.87 ± 0.03  +0.23 ± 0.03
CC1=NC(C)CC(=O)C1>>C=C1CC(=O)CC(C)N1  2.88 ± 0.03  +0.23 ± 0.03
CC1=NC(C)CC(=O)C1>>CC1=NC(C)C=C(O)C1  3.03 ± 0.03  +0.35 ± 0.03
CC1=NC(C)CC(=O)C1>>C=C1CC(C)(/N=C/C)O1  3.05 ± 0.03  +1.42 ± 0.03
CC1=NC(C)CC(=O)C1>>C.CC1=CC(=O)CC=N1  3.13 ± 0.03  +0.72 ± 0.03
CC1=NC(C)CC(=O)C1>>C/C(C=C=O)=N/C(C)C  3.73 ± 0.03  +0.89 ± 0.03
C=CN(C)C.CS>>CSC(C)N(C)C  1.04 ± 0.02  -0.87 ± 0.02
C=CN(C)C.CS>>CSCCN(C)C  2.59 ± 0.09  -0.75 ± 0.02
C=CN(C)C.CS>>C[NH+](C)[CH-]CCS  3.18 ± 0.02  +1.65 ± 0.02